Calculated reaction energies (gas phase, electronic energies; products in contact; closed-shell steps only; ±0.7 kcal/mol)

From C=C(Cl)/C(C)=C(/C)N
- C=C=C(C)C(C)=[NH2+].[Cl-]: ΔE 20.2 kcal/mol
- CC(=N)/C(C)=C(\C)Cl: ΔE -3.3 kcal/mol
- C=C(N)/C(C)=C(\C)Cl: ΔE -0.2 kcal/mol
- CC(=N)[C@@]1(C)C[C@@H]1Cl: ΔE 5.2 kcal/mol

From NC(=O)/C(C[N+](=O)[O-])=N/O
- NC(=O)C(/C=[N+](\[O-])O)=N/O: ΔE 13.8 kcal/mol
- NC(=O)/C(CON=O)=N/O: ΔE 3.1 kcal/mol
- C=[N+]([O-])O/C(=N\O)C(N)=O: ΔE 27.4 kcal/mol

From CN1C/C(=N\O)C(C)(C)C1
- C[NH+]1C/C(=N\[O-])C(C)(C)C1: ΔE 48.7 kcal/mol
- CN1CC(N=O)C(C)(C)C1: ΔE 19.1 kcal/mol